Computed reactions, easiest found (electronic energies, gas phase; reactants and products apart)

Reactant: C=CC(=C)ON.N/C=C1\OC1=O
Product: C=C(ON)[C@H](C)[C@]1(C=N)OC1=O
Barrier: 33.5 ± 0.9 kcal/mol
Reaction energy: -36.4 ± 0.8 kcal/mol

Reactant: C=CC(=C)ON.N/C=C1\OC1=O
Product: C=C(ON)C(=C)/C(N)=C\C(=O)O
Barrier: 74.1 ± 0.8 kcal/mol
Reaction energy: -66.7 ± 0.8 kcal/mol

Reactant: N[C@]12C[C@H](Cl)C1=NO2
Product: NC1=C(N=O)C(Cl)C1
Barrier: 16.2 ± 0.6 kcal/mol
Reaction energy: -27.3 ± 0.6 kcal/mol

Reactant: CC1=NC(=S)C1C
Product: C/C=C(\C)N=C=S
Barrier: 25.7 ± 0.5 kcal/mol
Reaction energy: -19.6 ± 0.5 kcal/mol

Reactant: CC1=NC(=S)C1C
Product: C/C=C(/C)N=C=S
Barrier: 29.2 ± 0.5 kcal/mol
Reaction energy: -21.1 ± 0.5 kcal/mol

Reactant: CC1=NC(=S)C1C
Product: CC#N.CC=C=S
Barrier: 46.9 ± 0.5 kcal/mol
Reaction energy: 6.9 ± 0.5 kcal/mol

Reactant: CC1=NC(=S)C1C
Product: C=C1N=C(S)C1C
Barrier: 67.6 ± 0.5 kcal/mol
Reaction energy: 7.0 ± 0.5 kcal/mol

Reactant: CC1=NC(=S)C1C
Product: CC1=NC(S)=C1C
Barrier: 80.8 ± 0.5 kcal/mol
Reaction energy: 33.5 ± 0.5 kcal/mol

Reactant: C[C@H]1NC=C[C@@H]1C=N
Product: C#N.CC1C=CCN1
Barrier: 54.6 ± 0.6 kcal/mol
Reaction energy: 14.7 ± 0.6 kcal/mol

Reactant: C[C@H]1NC=C[C@@H]1C=N
Product: C[C@H]1N[C@H]2C[C@@H]1C=N2
Barrier: 63.7 ± 2.1 kcal/mol
Reaction energy: -4.8 ± 0.6 kcal/mol

Reactant: C[C@H]1NC=C[C@@H]1C=N
Product: C=N.Cc1ccc[nH]1
Barrier: 70.8 ± 0.6 kcal/mol
Reaction energy: 3.3 ± 0.6 kcal/mol

Reactant: C[C@H]1NC=C[C@@H]1C=N
Product: C=CC(C=N)CC=N
Barrier: 72.8 ± 0.6 kcal/mol
Reaction energy: 14.0 ± 0.6 kcal/mol

Reactant: C[C@H]1NC=C[C@@H]1C=N
Product: CC/C(C=N)=C\C=N
Barrier: 76.5 ± 0.6 kcal/mol
Reaction energy: 3.5 ± 0.6 kcal/mol

Reactant: C[C@H]1NC=C[C@@H]1C=N
Product: C[C@H]1NC[C@@H]2N=C[C@H]12
Barrier: 96.6 ± 0.6 kcal/mol
Reaction energy: 11.5 ± 0.6 kcal/mol